Loss of water: 19 computed examples (gas phase, electronic energies; closed-shell steps only)

(barrier; kJ/mol)
- CN(O)/C(CO)=C(\O)Cl → C/N=C(\CO)C(=O)Cl.O: 86 ± 3
- CCCCC=C=C(O)O → CCCCC=C=C=O.O: 198 ± 2
- COC1=C(C)P[C@@H](N)[C@H]1O → COC1=CC(N)P=C1C.O: 209 ± 3
- OCP → C=P.O: 220 ± 1
- CCCNC(C)(O)CC → C/C=C(\C)NCCC.O: 222 ± 3
- C[C@@](N)(O)[C@@]1(Cl)CN=N1 → CC(=N)C1(Cl)CN=N1.O: 245 ± 3
- CC(C)(OC=O)C(N)O → CC(C)(C=N)OC=O.O: 246 ± 3
- CPO → C=P.O: 266 ± 1
- C[SiH2][C@@H](OC(=O)C#N)[C@@H](C)O → C/C=C(/OC(=O)C#N)[SiH2]C.O: 268 ± 3
- CN(C)CPO → CN(C)C=P.O: 269 ± 2
- C/C(=N\N(C)C)C(C)(C)O → C=C(C)/C(C)=N/N(C)C.O: 294 ± 3
- OCCCP → C=CCP.O: 299 ± 1
- C=C(CF)C(C)CO → C=C(C)C(=C)CF.O: 304 ± 2
- C=C[C@@](C)(OCC)[C@H](C)O → C=CC(C)(C=C)OCC.O: 308 ± 2
- CO[C@@]1(C)CCC[C@@H]1O → COC1(C)C=CCC1.O: 308 ± 2
- CC(=N)CN(C)CCO → C=CN(C)CC(C)=N.O: 313 ± 3
- O[C@@H]1CC[C@H]1F → FC1C=CC1.O: 332 ± 2
- C[Si](C)(C)CPC(=O)O → C[Si]1(C)CPC(=O)C1.O: 343 ± 3
- CNN1CC(O)C1 → CNN1C=CC1.O: 344 ± 2